Calculated reactions, lowest barriers found (electronic energies, gas phase; products apart; closed-shell steps only; from a machine-learned potential)

C[C@@]12CC=CO[C@]1(C)C2
→ CC1=CC1(C)CCC=O: barrier 59.6 ± 0.4 kcal/mol; energy change 27.4 ± 0.4 kcal/mol
→ C=C(C)C1(C)CC=CO1: barrier 61.9 ± 0.4 kcal/mol; energy change -4.8 ± 0.4 kcal/mol
→ C=CC=O.CC1=C(C)C1: barrier 63.5 ± 0.4 kcal/mol; energy change 49.7 ± 0.4 kcal/mol  (retro-[4+2] cycloaddition)
→ C=C1CC1(C)CCC=O: barrier 72.5 ± 2.0 kcal/mol; energy change 17.1 ± 0.4 kcal/mol
→ C=C1CC1(C)C/C=C\O: barrier 76.7 ± 0.4 kcal/mol; energy change 23.4 ± 0.4 kcal/mol
→ C=CCOC1(C)C=C1C: barrier 78.8 ± 0.4 kcal/mol; energy change 45.3 ± 0.4 kcal/mol
→ CC1=CC1(C)C/C=C\O: barrier 84.1 ± 0.4 kcal/mol; energy change 36.1 ± 0.4 kcal/mol